Computed reactions, easiest found (gas phase, no zero-point energy; reactants and products apart)

C=C(C#COCC)C(O)S

| product | barrier (eV) | reaction energy (eV) | kind |
|---|---|---|---|
| C=C.C=C(C=C=O)C(O)S | 1.47 ± 0.03 | -0.52 ± 0.03 | loss of ethylene |
| C=C=C=COCC.OC=S | 1.75 ± 0.03 | 0.46 ± 0.03 |  |
| C=C1/C(=C\OCC)SC1O | 1.85 ± 0.09 | -1.05 ± 0.03 |  |
| C=C1[C@@H](O)S[C@@H]1[C]OCC | 1.87 ± 0.03 | 0.89 ± 0.03 |  |
| C=C(C#COCC)C=S.O | 1.93 ± 0.03 | 0.36 ± 0.03 | loss of water |
| C=C(C#COCC)C=O.S | 1.96 ± 0.03 | 0.40 ± 0.03 | loss of hydrogen sulfide |
| C=C=C=COCC.O=CS | 2.06 ± 0.03 | 0.42 ± 0.03 |  |
| CCOC1=C=C(C)C(O)S1 | 2.66 ± 0.03 | -0.09 ± 0.03 |  |

---

C=C(S)N1C(=O)C1C

| product | barrier (eV) | reaction energy (eV) | kind |
|---|---|---|---|
| C=CC(=O)/N=C(\C)S | 1.06 ± 0.02 | -1.31 ± 0.02 |  |

---

COCN(C)OC(C)=O

| product | barrier (eV) | reaction energy (eV) | kind |
|---|---|---|---|
| C/N=C\OC.CC(=O)O | 1.70 ± 0.03 | -1.32 ± 0.03 | loss of acetic acid |
| C/N=C/OC.CC(=O)O | 1.76 ± 0.03 | -1.51 ± 0.03 | loss of acetic acid |
| C=NCOC.CC(=O)O | 1.83 ± 0.03 | -0.94 ± 0.03 | loss of acetic acid |

---

O=C1CC(=S)C=NC1=O

| product | barrier (eV) | reaction energy (eV) | kind |
|---|---|---|---|
| O=C=N/C=C(/[S-])CC#[O+] | 1.70 ± 0.09 | 1.56 ± 0.09 | ring opening |
| O=C1CC(=S)C=N1.[C-]#[O+] | 2.31 ± 0.03 | -0.28 ± 0.03 | loss of carbon monoxide |
| C=C1C=NC(=C=O)OS1 | 2.77 ± 0.09 | 1.62 ± 0.03 | [3,3] sigmatropic shift |
| N=CC(=S)C=C=O.[C-]#[O+] | 3.36 ± 0.09 | 0.51 ± 0.03 | loss of carbon monoxide |
| O=C=CC(=S)CN=C=O | 3.47 ± 0.09 | -0.30 ± 0.03 |  |

---

COCN1NC1(F)S

| product | barrier (eV) | reaction energy (eV) | kind |
|---|---|---|---|
| COCNNC(F)=S | 1.45 ± 0.02 | -1.15 ± 0.02 |  |
| COCN(N)C(F)=S | 1.85 ± 0.02 | -1.13 ± 0.02 |  |
| COC/[N+]([NH-])=C(\F)S | 1.96 ± 0.02 | 0.47 ± 0.02 | ring opening |
| COCN(S)C(=N)F | 2.00 ± 0.09 | -1.48 ± 0.02 |  |
| COCN1NC1=S.F | 2.10 ± 0.02 | 0.59 ± 0.02 | loss of hydrogen fluoride |

---

C=CO/N=C\Cl.O=C1NN=C1F

| product | barrier (eV) | reaction energy (eV) | kind |
|---|---|---|---|
| CC(O/N=C\Cl)OC1=NN=C1F | 1.60 ± 0.04 | 0.07 ± 0.04 | addition |
| CC(O/N=C\Cl)N1N=C(F)C1=O | 2.01 ± 0.04 | -1.23 ± 0.04 | addition |
| FC1=NN=C1OCCO/N=C\Cl | 2.24 ± 0.04 | 0.38 ± 0.04 | addition |

---

O=CON1CN1.OC/C=C/NBr

| product | barrier (eV) | reaction energy (eV) | kind |
|---|---|---|---|
| OC[C@@H](/C=N\Br)[C@@H](O)ON1CN1 | 1.29 ± 0.04 | -0.80 ± 0.04 | addition |
| OC/C=C/N(Br)C(O)ON1CN1 | 1.67 ± 0.04 | -0.14 ± 0.04 | addition |
| OC(OC/C=C/NBr)ON1CN1 | 1.79 ± 0.04 | -0.24 ± 0.04 | addition |
| OCC(/C=N\Br)OCON1CN1 | 2.39 ± 0.04 | -0.05 ± 0.04 | addition |

---

CC(C)N(CCl)C(=O)Cl

| product | barrier (eV) | reaction energy (eV) | kind |
|---|---|---|---|
| C=NC(C)C.O=C(Cl)Cl | 1.95 ± 0.03 | 1.43 ± 0.03 |  |
| C=CC.O/C(Cl)=N/CCl | 2.53 ± 0.03 | 1.64 ± 0.03 | loss of propene |
| CC(C)O/C(Cl)=N/CCl | 2.92 ± 0.03 | 0.77 ± 0.03 | [1,3] shift of a group |
| C=CC.O=C(Cl)NCCl | 3.17 ± 0.03 | 0.86 ± 0.03 | loss of propene |
| CC(C)Cl.O=C=NCCl | 3.36 ± 0.03 | 0.63 ± 0.03 |  |
| C=NC(=O)Cl.CC(C)Cl | 3.36 ± 0.03 | 1.14 ± 0.03 |  |
| CC(C)N=C=O.ClCCl | 3.74 ± 0.03 | 0.72 ± 0.03 |  |

---

CSC(C)=N.Cc1noc(=O)c(=O)s1

| product | barrier (eV) | reaction energy (eV) | kind |
|---|---|---|---|
| C=C(NC1(O)SC(C)=NOC1=O)SC | 0.93 ± 0.04 | -0.24 ± 0.04 | addition |

---

C/C(O)=N\N.NOC(=S)Cl

| product | barrier (eV) | reaction energy (eV) | kind |
|---|---|---|---|
| CC(=O)N(N)C(S)(Cl)ON | 0.26 ± 0.03 | -0.70 ± 0.03 | addition |
| C[C@@](O)(N=N)S[C@@H](Cl)ON | 1.40 ± 0.03 | 0.15 ± 0.03 | addition |
| C/C(=N\N)OC(=S)ON.Cl | 1.61 ± 0.03 | 0.03 ± 0.03 |  |

---

N#CC12OP1S2.NCC1=CN1N

| product | barrier (eV) | reaction energy (eV) | kind |
|---|---|---|---|
| NC[C@@]1(/N=C(\N)[C@@]23OP2S3)C=N1 | 1.10 ± 0.04 | -3.22 ± 0.04 |  |

---

C/C=C(/C)C=O

| product | barrier (eV) | reaction energy (eV) | kind |
|---|---|---|---|
| C=C/C(C)=C\O | 1.50 ± 0.01 | 0.37 ± 0.01 | [1,5] hydrogen shift |
| C=C1[C@@H](C)[C@@H]1O | 2.92 ± 0.09 | 1.50 ± 0.01 |  |
| C=CC(C)C=O | 3.36 ± 0.01 | 0.24 ± 0.01 |  |
| C=CC(=C)C=O.[H][H] | 3.97 ± 0.01 | 1.60 ± 0.01 | loss of hydrogen |